Lowest calculated barriers found (gas phase, no zero-point energy; reactants and products apart; closed-shell steps only)

{
  "reactant": "CNC(O)C=S.NCCNP",
  "reactions_kcal_mol": [
    {
      "product": "CN[C@@H](O)[C@@H]([S-])[NH2+]CCNP",
      "barrier": 13,
      "reaction_energy": -7,
      "error": 1,
      "type": "addition"
    }
  ]
}

{
  "reactant": "C=CC(CO)O/C=C/OC(F)(F)F",
  "reactions_kcal_mol": [
    {
      "product": "O=CC(C/C=C\\CO)OC(F)(F)F",
      "barrier": 30,
      "reaction_energy": -19,
      "error": 1,
      "type": "[3,3] sigmatropic shift"
    }
  ]
}

{
  "reactant": "[S-]C#C/N=C\\C1=C=[O+]1",
  "reactions_kcal_mol": [
    {
      "product": "O=C=C=CN=C=C=S",
      "barrier": 14,
      "reaction_energy": -58,
      "error": 2,
      "type": "ring opening"
    }
  ]
}

{
  "reactant": "C/C(Br)=C\\F.N=C1OC1O",
  "reactions_kcal_mol": [
    {
      "product": "C=C(Br)[C@@H](F)[C@]1(N)O[C@H]1O",
      "barrier": 36,
      "reaction_energy": -27,
      "error": 1,
      "type": "addition"
    }
  ]
}

{
  "reactant": "C=CC(CC(=O)O)O/C=C\\P(C)C",
  "reactions_kcal_mol": [
    {
      "product": "CP(C)C(C=O)C/C=C/CC(=O)O",
      "barrier": 30,
      "reaction_energy": -16,
      "error": 1,
      "type": "[3,3] sigmatropic shift"
    },
    {
      "product": "C=C/C=C/C(=O)O.CP(C)CC=O",
      "barrier": 49,
      "reaction_energy": 2,
      "error": 1
    },
    {
      "product": "C/C=C(\\CC(=O)O)O/C=C\\P(C)C",
      "barrier": 83,
      "reaction_energy": -3,
      "error": 2
    }
  ]
}

{
  "reactant": "N/C(F)=C/[SiH3]",
  "reactions_kcal_mol": [
    {
      "product": "N=C(F)C[SiH3]",
      "barrier": 62,
      "reaction_energy": -7,
      "error": 1,
      "type": "[1,3] hydrogen shift"
    }
  ]
}

{
  "reactant": "CCN1CC(CO)C1=N",
  "reactions_kcal_mol": [
    {
      "product": "C=CCO.CCN=C=N",
      "barrier": 65,
      "reaction_energy": 22,
      "error": 1,
      "type": "retro-[2+2] cycloaddition"
    },
    {
      "product": "CCN(C#N)CCCO",
      "barrier": 90,
      "reaction_energy": -2,
      "error": 1
    },
    {
      "product": "C=O.CCN1CCC1=N",
      "barrier": 97,
      "reaction_energy": 22,
      "error": 1,
      "type": "loss of formaldehyde"
    }
  ]
}

{
  "reactant": "C/C=C(/S)COC#N",
  "reactions_kcal_mol": [
    {
      "product": "C=C(S)C(C)N=C=O",
      "barrier": 19,
      "reaction_energy": -27,
      "error": 1,
      "type": "[3,3] sigmatropic shift"
    },
    {
      "product": "C[C@@H]1C[C@]1(S)N=C=O",
      "barrier": 49,
      "reaction_energy": -19,
      "error": 1
    },
    {
      "product": "C/C=C1\\CO[C]NS1",
      "barrier": 55,
      "reaction_energy": 27,
      "error": 1
    },
    {
      "product": "CCC(=S)COC#N",
      "barrier": 59,
      "reaction_energy": -1,
      "error": 1,
      "type": "[1,3] hydrogen shift"
    }
  ]
}